Isomers by computed energy, kcal/mol (electronic energies, gas phase; best shapes found)

C=C(CC=O)C(F)CC ≈ C/C(=C/C=O)C(C)CF < C=CC(C)(CF)CC=O < C[C@H]1[C@H](F)[C@@]1(C)CC=O
0, 0, 3 ± 1, 9 ± 1

CC1(S)OC(F)=CS1 < CC(=[SH+])S/C=C(\[O-])F < CC(=S)O/C(F)=C\S < CC12OC(F)[CH-][S+]1S2
0, 5 ± 1, 6 ± 1, 21 ± 1

OC1CCN(P)C1 < CC(O)CCN=P ≈ CCN(P)CC=O < CN(P)CCC=O < C=CC(O)CNP
0, 9 ± 1, 9 ± 1, 11 ± 1, 12 ± 1

O=C1CC(=O)C(Cl)=CSC1=O < O=C1C=C=C(Cl)C(O)SC1=O < O=C1CC2=C(Cl)C(O2)SC1=O < O=C1SC2OC(=C2Cl)C=C1O
0, 37 ± 1, 44 ± 1, 47 ± 1

O=C1C=C([S-])N=[NH+]1 < O=C1NN=C2SC12 < [O-]C1=C[S+]=C=NN1 < OC1=NN=C2SC12 < O=C1N[N+]#CC1[S-]
0, 17 ± 2, 28 ± 2, 31 ± 2, 45 ± 2

C=C=CC(C)C=O < C/C=C/C1=COC1 < CC1=CC(CO)=C1 < C[C@H]1C=C2CO[C@@H]21
0, 8 ± 1, 38 ± 1, 46 ± 1